Lowest calculated barriers found (gas phase, electronic energies; relative to separate molecules; ±0.8 kcal/mol)

Reactant: FC1=C(Br)C1.NCBC#CO
Product: NCB(C#CO)[C@@]1(F)C[C@@H]1Br
Barrier: 5.6 kcal/mol
Reaction energy: -67.7 kcal/mol

Reactant: FC1=C(Br)C1.NCBC#CO
Product: NCBC(=C=O)[C@@]1(Br)C[C@@H]1F
Barrier: 12.8 kcal/mol
Reaction energy: -87.4 kcal/mol